Calculated reactions, lowest barriers found (gas phase, electronic energies; relative to separate molecules; ±0.9 kcal/mol)

Start: CN1BC1C#N.N[C@H]1[C@@H]2CON12

| product | barrier (kcal/mol) | reaction energy (kcal/mol) |
|---|---|---|
| CN1[BH-]([N+]23OCC2C3N)C1C#N | -4 | -22 |